Isomers by computed energy, kcal/mol (gas phase, electronic energies; best shapes found; from a machine-learned potential, ±0.6 kcal/mol)

isomer,energy
C/C(Cl)=N/CC=N,0.0
CC1=NC(CCl)N1,7.0
C[C@]1(Cl)N[C@H]2CN21,31.8

isomer,energy
C[C@]1(O)C[C@H](S)N(O)C1,0.0
CC(=O)CN(O)C(C)S,1.7
CC(=O)CC(S)N(C)O,5.1
CC1(O)CC([S-])[NH+](O)C1,15.1

isomer,energy
CNC1=NCOC=CO1,0.0
C=N/C(=N\C)C(O)C=O,4.1
C/N=C(/NC)OC=C=O,16.4
C=N[C@]1(NC)O[C@@H]1C=O,20.9
C=NC1(NC)O/C1=C/O,39.1

isomer,energy
C=CN([SiH3])C(C)=C=C1OC1=C,0.0
C=C1OC#CC(C)=NC1(C)[SiH3],7.8
C=C1OC1=C=C(C)/N=C(\C)[SiH3],11.4